Computed reactant, transition state and product (electronic energies, gas phase; ±0.7 kcal/mol)

C=CC(C)/C(C)=C(/N)OC → C#C.C/C=C(\C)C(N)OC (loss of acetylene)

25
reactant, positions in Å
C -2.12 -1.73 0.63
C -2.22 -0.46 0.23
C -1.08 0.47 -0.07
C -1.38 1.86 0.51
C 0.25 -0.06 0.43
C 0.49 -0.06 1.91
C 1.18 -0.49 -0.44
N 2.50 -0.85 -0.12
O 0.91 -0.62 -1.77
C 1.64 0.29 -2.59
H -1.15 -2.19 0.78
H -3.00 -2.34 0.80
H -3.22 -0.04 0.08
H -1.02 0.56 -1.15
H -1.49 1.82 1.59
H -0.58 2.56 0.27
H -2.31 2.25 0.09
H 1.16 -0.87 2.21
H -0.44 -0.20 2.44
H 0.93 0.88 2.26
H 2.76 -1.73 -0.54
H 2.69 -0.84 0.86
H 1.33 0.09 -3.62
H 2.71 0.13 -2.50
H 1.40 1.32 -2.33

25
transition state, 74.8 kcal/mol above the reactant
C -1.94 -1.63 0.17
C -2.28 -0.43 0.28
C -0.79 0.95 -0.10
C -1.33 2.20 0.52
C 0.32 0.28 0.37
C 0.82 0.46 1.77
C 0.64 -0.95 -0.30
N 1.82 -1.67 0.12
O 0.52 -0.98 -1.69
C 1.50 -0.18 -2.35
H -0.42 -1.54 -0.00
H -2.20 -2.67 0.15
H -3.07 0.27 0.46
H -0.98 0.85 -1.17
H -1.45 2.10 1.60
H -0.67 3.05 0.34
H -2.30 2.45 0.10
H 1.91 0.36 1.81
H 0.40 -0.30 2.44
H 0.56 1.43 2.17
H 1.78 -2.61 -0.26
H 1.86 -1.74 1.12
H 1.38 -0.35 -3.41
H 2.51 -0.47 -2.04
H 1.35 0.87 -2.13

25
product, 41.2 kcal/mol relative to the reactant
C -3.23 -2.52 1.19
C -2.71 -1.55 0.71
C -0.45 1.28 -0.37
C -1.08 2.50 0.22
C 0.19 0.30 0.29
C 0.32 0.22 1.78
C 0.75 -0.89 -0.48
N 2.08 -1.22 -0.00
O 0.77 -0.72 -1.87
C 1.79 0.15 -2.36
H 0.05 -1.72 -0.34
H -3.69 -3.38 1.61
H -2.24 -0.69 0.28
H -0.51 1.19 -1.44
H -0.95 2.58 1.30
H -0.64 3.40 -0.23
H -2.15 2.53 -0.00
H 1.35 0.42 2.10
H 0.05 -0.78 2.13
H -0.32 0.93 2.29
H 2.34 -2.13 -0.35
H 2.11 -1.25 1.00
H 1.52 0.37 -3.38
H 2.76 -0.34 -2.33
H 1.85 1.07 -1.78

Changing bonds at start, saddle and product (Å; atoms numbered as listed): C1-H11 1.08, 1.53, 3.70; C2-C3 1.51, 2.07, 3.77; C7-H11 3.13, 1.25, 1.10


CSNOCC1=C(C)C1 → C=C1CC1C.CSN=O

20
reactant, positions in Å
C 1.64 -0.49 1.62
S 0.70 -1.96 2.10
N -0.84 -1.85 1.41
O -1.00 -2.31 0.08
C -0.27 -1.55 -0.88
C -0.64 -0.12 -0.86
C -0.35 1.14 -0.84
C 0.63 2.25 -0.85
C -1.82 0.83 -0.86
H 1.02 0.40 1.74
H 2.46 -0.43 2.33
H 2.03 -0.53 0.61
H -1.20 -0.90 1.45
H 0.80 -1.68 -0.73
H -0.54 -2.00 -1.83
H 0.50 2.86 -1.74
H 0.48 2.89 0.01
H 1.65 1.87 -0.84
H -2.39 0.98 -1.77
H -2.40 0.95 0.05

20
transition state, 35.2 kcal/mol above the reactant
C 2.21 -1.26 0.94
S 0.96 -0.81 2.15
N -0.57 -1.12 1.24
O -0.52 -1.94 0.28
C 0.01 -0.92 -1.66
C -0.67 0.17 -1.21
C -0.77 1.06 -0.20
C -0.13 2.20 0.51
C -2.03 0.74 -0.96
H 2.46 -0.42 0.28
H 3.09 -1.57 1.49
H 1.83 -2.10 0.36
H -0.92 -0.12 0.89
H 1.08 -1.00 -1.51
H -0.46 -1.63 -2.32
H -0.18 3.09 -0.12
H -0.65 2.42 1.44
H 0.91 1.98 0.74
H -2.41 1.46 -1.68
H -2.79 0.13 -0.48

20
product, -11.8 kcal/mol relative to the reactant
C 1.81 -1.17 1.32
S 0.84 -1.12 2.82
N -0.62 -2.09 2.36
O -0.65 -2.53 1.25
C 0.23 -0.69 -2.02
C -0.55 0.05 -1.27
C -0.72 0.88 -0.07
C -0.00 2.20 0.04
C -1.85 0.72 -1.10
H 1.97 -0.17 0.95
H 2.76 -1.67 1.51
H 1.22 -1.74 0.59
H -0.88 0.36 0.86
H 1.24 -0.93 -1.72
H -0.12 -1.10 -2.97
H 0.10 2.66 -0.95
H -0.54 2.89 0.69
H 1.00 2.07 0.45
H -2.07 1.58 -1.73
H -2.71 0.13 -0.82

Bond lengths, start to saddle to product (Å; atoms in order): N3-H13 1.02, 1.11, 2.88; O4-C5 1.42, 2.25, 3.86; C7-H13 3.19, 1.62, 1.08